Loss of methanol, calculated reaction energy and barrier (gas phase, electronic energies; products apart; closed-shell steps only; from a machine-learned potential)

reaction energy, barrier in eV
COC[SiH2]CCO → C=[SiH]CCO.CO: 1.31 ± 0.02, 3.10 ± 0.02
CO[C@H](O)[C@@H](O)[C@H](C)C(C)C → CC(C)[C@@H](C)[C@H](O)C=O.CO: 0.68 ± 0.02, 2.02 ± 0.02
CC[C@H](OC)[C@@H]1BO1 → CC/C=C1\BO1.CO: 0.96 ± 0.02, 3.16 ± 0.02
CO[C@H]1CC[C@H]1O → CO.OC1C=CC1: 1.04 ± 0.01, 3.22 ± 0.01
CO[C@H]1OC[C@@H](C)O1 → CC1CO[C]O1.CO: 1.81 ± 0.01, 2.71 ± 0.01
CO[C@](N)(CN)[C@H]1COCS1 → CO.N=C(CN)C1COCS1: 0.70 ± 0.03, 2.43 ± 0.03
COC(Br)(CF)CS → CO.F/C=C(\Br)CS: 1.04 ± 0.02, 3.50 ± 0.02
COC(CCF)N[SiH](C)C → CO.C[SiH](C)N/C=C\CF: 0.81 ± 0.03, 2.73 ± 0.03
CO/C(P)=C1\CCS1 → CO.P=C=C1CCS1: 0.95 ± 0.02, 2.34 ± 0.02
CO/N=C(\C)[C@H](Cl)[C@H](N)OC → CO.CO/N=C(C)/C(Cl)=C\N: 0.60 ± 0.03, 2.58 ± 0.03